Calculated barriers for different R in [R]CC(=O)C=C(O)C1CCC1 ([1,5] hydrogen shift) (gas phase, no zero-point energy; lowest routes found; ±0.5 kcal/mol)

R = allyl: C=CCCC(=O)/C=C(\O)C1CCC1 → C=CCC/C(O)=C/C(=O)C1CCC1

barrier, kcal/mol
O=C(/C=C(\O)C1CCC1)CCCO → O=C(/C=C(\O)CCCO)C1CCC1: 4
CC(=O)/C=C(\O)C1CCC1 → C/C(O)=C/C(=O)C1CCC1: 3
C=CCCC(=O)/C=C(\O)C1CCC1 → C=CCC/C(O)=C/C(=O)C1CCC1: 5
O=C(/C=C(\O)C1CCC1)CC(F)(F)F → O=C(/C=C(\O)CC(F)(F)F)C1CCC1: 4
O=C(/C=C(\O)C1CCC1)C[N+](=O)[O-] → O=C(/C=C(\O)C[N+](=O)[O-])C1CCC1: 4